Lowest calculated barriers found (gas phase, electronic energies; products apart; ±0.5 kcal/mol)

{"reactant": "CN(CO)N=C=S", "reactions_kcal_mol": [{"product": "C=NCO.N#CS", "reaction_energy": 2.5, "barrier": 35.3}, {"product": "C/N=C/O.N#CS", "reaction_energy": -11.7, "barrier": 35.9}, {"product": "CN1COC(S)=N1", "reaction_energy": -3.0, "barrier": 44.5}, {"product": "C=O.CNN=C=S", "reaction_energy": 20.9, "barrier": 48.5, "type": "loss of formaldehyde"}, {"product": "C/N=N/C=S.C=O", "reaction_energy": 34.2, "barrier": 55.1, "type": "loss of formaldehyde"}, {"product": "C/N=N\\C=S.C=O", "reaction_energy": 39.8, "barrier": 64.7, "type": "loss of formaldehyde"}]}